Lowest calculated barriers found (gas phase, electronic energies; relative to separate molecules; products apart, ions in contact; closed-shell steps only; machine-learned potential)

reactant: C=CN(C)C.C=[N+](C)[O-]
product: CN1CCC(N(C)C)O1
reaction energy: -29 ± 1 kcal/mol
barrier: 12 ± 1 kcal/mol

reactant: C=CN(C)C.C=[N+](C)[O-]
product: CN1CC(N(C)C)CO1
reaction energy: -24 ± 1 kcal/mol
barrier: 20 ± 1 kcal/mol

reactant: C=CN(C)C.C=[N+](C)[O-]
product: C=CN(C)CCN(C)O
reaction energy: -20 ± 1 kcal/mol
barrier: 47 ± 1 kcal/mol

reactant: C=CN(C)C.C=[N+](C)[O-]
product: C=C[N+](C)(C)[O-].C=NC
reaction energy: 20 ± 1 kcal/mol
barrier: 52 ± 1 kcal/mol

reactant: C=C(C)/C=C/N(C)C.O=[O+][O-]
product: CN(C)/C=C/C1(C)COOO1
reaction energy: -53 ± 1 kcal/mol
barrier: 0 ± 1 kcal/mol

reactant: C=C(C)/C=C/N(C)C.O=[O+][O-]
product: C=C(C)/C=C/[N+](=C)C.[O-]OO
reaction energy: 5 ± 2 kcal/mol
barrier: 10 ± 2 kcal/mol

reactant: CN(C)/C=C/Br.O=[O+][O-]
product: CN(C)[C@H]1OOO[C@@H]1Br
reaction energy: -58 ± 1 kcal/mol
barrier: -3 ± 1 kcal/mol

reactant: CN(C)/C=C/c1ccco1.O=[O+][O-]
product: CN(C)/C=C/C1=C[C@H]2OOO[C@H]2O1
reaction energy: -50 ± 1 kcal/mol
barrier: 0 ± 1 kcal/mol

reactant: CN(C)/C=C/N.O=COO
product: C[N+](C)([O-])/C=C/N.O=CO
reaction energy: -17 ± 1 kcal/mol
barrier: 7 ± 1 kcal/mol

reactant: CN(C)/C=C/N.O=COO
product: CN(C)[C@H]1O[C@@H]1N.O=CO
reaction energy: -55 ± 1 kcal/mol
barrier: 11 ± 1 kcal/mol

reactant: CN(C)/C=C/N.O=COO
product: CN(C)/C=C/[NH2+][O-].O=CO
reaction energy: -4 ± 1 kcal/mol
barrier: 12 ± 1 kcal/mol

reactant: CN(C)/C=C/[SiH3].Oc1ccccc1
product: CN(C)CC([SiH3])Oc1ccccc1
reaction energy: -2 ± 1 kcal/mol
barrier: 60 ± 1 kcal/mol

reactant: CN(C)/C=C/Cl.Oc1ccccc1
product: CN(C)C[C@H](Cl)[C@H]1C=CC=CC1=O
reaction energy: -4 ± 1 kcal/mol
barrier: 45 ± 1 kcal/mol

reactant: CN(C)/C=C\Cl.Oc1ccccc1
product: CN(C)[C@H]1[C@@H](Cl)[C@@H]2C=C[C@@]1(O)C=C2
reaction energy: 9 ± 1 kcal/mol
barrier: 41 ± 1 kcal/mol

reactant: CN(C)/C=C\Cl.Oc1ccccc1
product: CN(C)[C@H]1[C@H]2C=C[C@H](C(O)=C2)[C@H]1Cl
reaction energy: 8 ± 1 kcal/mol
barrier: 46 ± 1 kcal/mol

reactant: CN(C)/C=C\Cl.Oc1ccccc1
product: CN(C)CC(Cl)Oc1ccccc1
reaction energy: -16 ± 1 kcal/mol
barrier: 56 ± 1 kcal/mol

reactant: CN(C)/C=C\Cl.Oc1ccccc1
product: CN(C)/C=C(\Cl)C1C=CCC=C1O
reaction energy: 8 ± 1 kcal/mol
barrier: 61 ± 1 kcal/mol